Computed reactions, easiest found (electronic energies, gas phase)

Reactant: C#C[C@@]1(CC)C[Si@@H]1C
Product: CCC1=C=C[SiH](C)C1
Barrier: 32.3 ± 0.6 kcal/mol
Reaction energy: 0.0 ± 0.6 kcal/mol

Reactant: C#C[C@@]1(CC)C[Si@@H]1C
Product: C=C1[C@]2(CC)C[Si@]12C
Barrier: 51.0 ± 0.6 kcal/mol
Reaction energy: -5.9 ± 0.6 kcal/mol

Reactant: C#C[C@@]1(CC)C[Si@@H]1C
Product: C#C/C(=C\C)[SiH](C)C
Barrier: 53.0 ± 2.1 kcal/mol
Reaction energy: -23.3 ± 0.6 kcal/mol

Reactant: C=C(C)C(=N)BC
Product: C=C(C)[BH-](C)C#[NH+]
Barrier: 21.9 ± 0.5 kcal/mol
Reaction energy: 6.9 ± 0.5 kcal/mol

Reactant: C=C(C)C(=N)BC
Product: CB1CC(C)C1=N
Barrier: 42.9 ± 0.5 kcal/mol
Reaction energy: 0.7 ± 0.5 kcal/mol

Reactant: C=C(C)C(=N)BC
Product: CBC1=C(C)CN1
Barrier: 48.6 ± 0.5 kcal/mol
Reaction energy: 12.0 ± 0.5 kcal/mol

Reactant: C=C(C)C(=N)BC
Product: CC1(C)BCC1=N
Barrier: 61.0 ± 0.5 kcal/mol
Reaction energy: 9.2 ± 0.5 kcal/mol